Computed reactions, easiest found (gas phase, no zero-point energy; relative to separate molecules)

# C=COC.NC1C=CCC1
  CO[C@@H](C)[C@@H]1C=CC[C@H]1N   Ea = 161 ± 3 kJ/mol; reaction energy -93 ± 3 kJ/mol
  COCC[C@@H]1C=CC[C@H]1N   Ea = 165 ± 3 kJ/mol; reaction energy -87 ± 3 kJ/mol
  CO[C@@H](C)[C@H]1C=CC[C@@H]1N   Ea = 167 ± 3 kJ/mol; reaction energy -96 ± 3 kJ/mol
  CO[C@@H](C)[C@@H]1C=CC[C@@H]1N   Ea = 172 ± 3 kJ/mol; reaction energy -91 ± 3 kJ/mol
  C=C(OC)[C@@H]1CC[C@H](N)C1   Ea = 254 ± 9 kJ/mol; reaction energy -112 ± 3 kJ/mol
  C=C(OC)[C@@H]1CCC[C@@H]1N   Ea = 389 ± 3 kJ/mol; reaction energy -110 ± 3 kJ/mol
  C[OH+][CH-]C[C@@H]1C=C[C@@H](N)C1   Ea = 409 ± 3 kJ/mol; reaction energy 272 ± 3 kJ/mol
# C=COC.CC(=O)OC1C=CCC1
  COCCC1C=C(OC(C)=O)CC1   Ea = 178 ± 2 kJ/mol; reaction energy -77 ± 2 kJ/mol
# C=COC.NCC1C=CCC1
  COCC[C@@H]1C=CC[C@@H]1CN   Ea = 182 ± 3 kJ/mol; reaction energy -80 ± 3 kJ/mol
  CO[C@@H](C)[C@H]1C=CC[C@H]1CN   Ea = 201 ± 3 kJ/mol; reaction energy -88 ± 3 kJ/mol